Loss of formaldehyde: 10 computed examples (gas phase, electronic energies; products apart; closed-shell steps only)

(barrier, reaction energy; kcal/mol)
COC(CCO)C(=O)O>>C=O.COC(C)C(=O)O  96 ± 1  17 ± 1
COC(=O)C(C)(C)C(=O)O>>C=O.CC(C)(C=O)C(=O)O  82 ± 1  36 ± 1
OCN1CC1Cl>>C=O.ClC1CN1  48 ± 1  18 ± 1
CO[C@@H]1C=CN2C[C@H]12>>C1=CC2CN2C1.C=O  59 ± 1  11 ± 1
CCC(OC)/C(F)=C/N>>C=O.CCC/C(F)=C/N  73 ± 2  11 ± 1
N#CN(CO)CCl>>C=O.N=C=NCCl  42 ± 1  22 ± 1
COC(S)C#N>>C=O.N=C=CS  63 ± 1  32 ± 1
C=NN(CC)CO>>C=NNCC.C=O  45 ± 1  20 ± 1
CC[C@@](S)(NO)[C@@H](N)CO>>C=O.CCC(S)(CN)NO  101 ± 1  20 ± 1
C=CC(C)(OCC)SCO>>C=CC(C)(S)OCC.C=O  56 ± 1  17 ± 1